Lowest calculated barriers found (gas phase, electronic energies; reactants and products apart; closed-shell steps only)

**CSC[C@@]1(S)OC[C@H]1C**
- CSCC(=S)C(C)CO: activation energy 141 ± 3 kJ/mol; ΔE = -34 ± 3 kJ/mol
- CCCOC(=S)CSC: activation energy 290 ± 3 kJ/mol; ΔE = -62 ± 3 kJ/mol
- CC1COC1=S.CSC: activation energy 322 ± 3 kJ/mol; ΔE = +35 ± 3 kJ/mol

---

**CC(C)=C1C(=O)C1=S**
- C=C(C)C1=C(S)C1=O: activation energy 75 ± 3 kJ/mol; ΔE = -52 ± 2 kJ/mol
- CC(C)=C=C=S.[C-]#[O+]: activation energy 85 ± 9 kJ/mol; ΔE = -76 ± 2 kJ/mol
- C=C(C)C1=C(O)C1=S: activation energy 136 ± 3 kJ/mol; ΔE = -38 ± 2 kJ/mol

---

**C1CO1.CPOCF**
- CPOCCOCF: activation energy 268 ± 2 kJ/mol; ΔE = -121 ± 2 kJ/mol

---

**C[C@@H]1O[C@H]2[C@@H]1C[C@H]2O**
- C/C=C\CC(O)C=O: activation energy 178 ± 8 kJ/mol; ΔE = -86 ± 1 kJ/mol
- C=CC(C)O/C=C\O: activation energy 253 ± 8 kJ/mol; ΔE = -17 ± 1 kJ/mol
- CC=O.OC1C=CC1: activation energy 296 ± 1 kJ/mol; ΔE = +50 ± 1 kJ/mol
- C[C@@H]1[C@H](C)O[C@@H]1C=O: activation energy 336 ± 1 kJ/mol; ΔE = -52 ± 1 kJ/mol

---

**C=C(P)C(C)(CO)NC**
- C=O.CN/C(C)=C(\C)P: activation energy 182 ± 3 kJ/mol; ΔE = +59 ± 3 kJ/mol
- CNC(C)(CO)C(C)=P: activation energy 285 ± 3 kJ/mol; ΔE = -2 ± 3 kJ/mol
- C=C(P)C(=C)CO.CN: activation energy 292 ± 3 kJ/mol; ΔE = +83 ± 3 kJ/mol
- CN[C@@]1(C)CO[C@]1(C)P: activation energy 296 ± 3 kJ/mol; ΔE = +36 ± 3 kJ/mol
- CN[C@@]1(C)COC[C@H]1P: activation energy 296 ± 3 kJ/mol; ΔE = -23 ± 3 kJ/mol
- C=C(P)C(C)NC.C=O: activation energy 388 ± 3 kJ/mol; ΔE = +91 ± 3 kJ/mol

---

**CCC(Br)C(C)(C)CC**
- Br.C/C=C/C(C)(C)CC: activation energy 205 ± 3 kJ/mol; ΔE = +85 ± 3 kJ/mol
- CCC(C)(C)CC(C)Br: activation energy 254 ± 3 kJ/mol; ΔE = +7 ± 3 kJ/mol

---

**C[C@@H]1C[C@H]2[C@@H]1[C@@]2(S)Cl**
- C[C@@H]1CC=C(S)[C@@H]1Cl: activation energy 95 ± 3 kJ/mol; ΔE = -149 ± 2 kJ/mol
- C=CC(S)(Cl)/C=C/C: activation energy 184 ± 2 kJ/mol; ΔE = -46 ± 2 kJ/mol
- C[C@H]1C[C@@H](C(=S)Cl)C1: activation energy 240 ± 2 kJ/mol; ΔE = -75 ± 2 kJ/mol
- C[C@@H]1CC[C@@H]1C(=S)Cl: activation energy 255 ± 9 kJ/mol; ΔE = -74 ± 2 kJ/mol

---

**C=CP(C)C(=C)C**
- CP1[C@@H]2CC[C@@]21C: activation energy 232 ± 9 kJ/mol; ΔE = +24 ± 2 kJ/mol
- C=C1CC(C)P1C: activation energy 243 ± 9 kJ/mol; ΔE = -6 ± 2 kJ/mol
- C#CC.C/C=P/C: activation energy 269 ± 2 kJ/mol; ΔE = +156 ± 2 kJ/mol
- C=C1CCCP1C: activation energy 280 ± 9 kJ/mol; ΔE = -76 ± 2 kJ/mol
- C=C(C)P(=C)=CC: activation energy 281 ± 2 kJ/mol; ΔE = +143 ± 2 kJ/mol
- CC1=CCCP1C: activation energy 407 ± 2 kJ/mol; ΔE = -91 ± 2 kJ/mol